Computed reactions, easiest found (gas phase, no zero-point energy; products apart; closed-shell steps only; machine-learned potential)

reactant: NC/C=C/C1CC1
product: C=C/C=C\CCN
barrier: 61 ± 1 kcal/mol
reaction energy: -9 ± 1 kcal/mol

reactant: NC/C=C/C1CC1
product: C=CC/C=C/CN
barrier: 63 ± 2 kcal/mol
reaction energy: -6 ± 1 kcal/mol

reactant: NC/C=C/C1CC1
product: CCC=C=CCN
barrier: 64 ± 2 kcal/mol
reaction energy: 3 ± 1 kcal/mol

reactant: NC/C=C/C1CC1
product: [NH3+]C/[C-]=C/C1CC1
barrier: 71 ± 1 kcal/mol
reaction energy: 70 ± 1 kcal/mol

reactant: NC/C=C/C1CC1
product: C1CC1CC1CN1
barrier: 78 ± 1 kcal/mol
reaction energy: 10 ± 1 kcal/mol

reactant: NC/C=C/C1CC1
product: CC/C=C/C=C/N
barrier: 83 ± 1 kcal/mol
reaction energy: -17 ± 1 kcal/mol

reactant: NC/C=C/C1CC1
product: CC/C=C/C=C\N
barrier: 85 ± 1 kcal/mol
reaction energy: -16 ± 1 kcal/mol

reactant: NC/C=C/C1CC1
product: C=CC1CC1.C=N
barrier: 104 ± 1 kcal/mol
reaction energy: 22 ± 1 kcal/mol

reactant: C(=C(C1CC1)C1CC1)c1ccncc1
product: C1=CC2=C[C@@H](C3CC3)[C@@H]3C[C@@H]3[C@H]2C=N1
barrier: 89 ± 2 kcal/mol
reaction energy: 13 ± 1 kcal/mol

reactant: C#CC/C(=C\O)C1CC1
product: C=C/C=C(\C=O)C1CC1
barrier: 67 ± 1 kcal/mol
reaction energy: -25 ± 1 kcal/mol

reactant: C#CC/C(=C\O)C1CC1
product: C#CC.O=C=CC1CC1
barrier: 92 ± 1 kcal/mol
reaction energy: 15 ± 1 kcal/mol

reactant: C=C(B(O)O)C1CC1
product: CC1(C2CC2)OB1O
barrier: 57 ± 1 kcal/mol
reaction energy: 29 ± 1 kcal/mol

reactant: C=C(B(O)O)C1CC1
product: C=C1B(O)OC1CC
barrier: 62 ± 1 kcal/mol
reaction energy: 7 ± 1 kcal/mol

reactant: C=C(B(O)O)C1CC1
product: C=CCC(=C)B(O)O
barrier: 64 ± 2 kcal/mol
reaction energy: -2 ± 1 kcal/mol

reactant: C=C(B(O)O)C1CC1
product: C=C(/C=C/C)B(O)O
barrier: 65 ± 2 kcal/mol
reaction energy: -9 ± 1 kcal/mol

reactant: C=C(B(O)O)C1CC1
product: C=C(C)C(=C)B(O)O
barrier: 74 ± 2 kcal/mol
reaction energy: -9 ± 1 kcal/mol

reactant: OC=C(C1CC1)C1CC1
product: CC/C=C(/C=O)C1CC1
barrier: 43 ± 1 kcal/mol
reaction energy: -17 ± 1 kcal/mol

reactant: OC=C(C1CC1)C1CC1
product: OC1CCC=C1C1CC1
barrier: 55 ± 2 kcal/mol
reaction energy: -22 ± 1 kcal/mol

reactant: OC=C(C1CC1)C1CC1
product: C=C/C=C(\CO)C1CC1
barrier: 65 ± 2 kcal/mol
reaction energy: -4 ± 1 kcal/mol

reactant: OCC/C(=C/c1cccs1)C1CC1
product: c1csc(CC2(C3CC3)CCO2)c1
barrier: 70 ± 1 kcal/mol
reaction energy: 6 ± 1 kcal/mol

reactant: OCC/C(=C/c1cccs1)C1CC1
product: OCCC1=C[C@@H]2C=C[C@H](S2)C12CC2
barrier: 135 ± 1 kcal/mol
reaction energy: 122 ± 1 kcal/mol

reactant: CC/C=C\C1CC1
product: C/C=C/C=C\CC
barrier: 61 ± 2 kcal/mol
reaction energy: -11 ± 1 kcal/mol

reactant: CC/C=C\C1CC1
product: C=CC/C=C\CC
barrier: 61 ± 2 kcal/mol
reaction energy: -4 ± 1 kcal/mol

reactant: CC/C=C\C1CC1
product: C/C=C/C=C/CC
barrier: 64 ± 1 kcal/mol
reaction energy: -12 ± 1 kcal/mol

reactant: CC/C=C\C1CC1
product: C/C=C\C=C\CC
barrier: 68 ± 1 kcal/mol
reaction energy: -11 ± 1 kcal/mol

reactant: CC/C=C\C1CC1
product: C1CC1CC1CC1
barrier: 87 ± 2 kcal/mol
reaction energy: 8 ± 1 kcal/mol

reactant: COC(=O)/C(=C/NC(C)=O)C1CC1
product: CC/C=C(/C=N/C(C)=O)C(=O)OC
barrier: 49 ± 1 kcal/mol
reaction energy: 3 ± 1 kcal/mol

reactant: COC(=O)/C(=C/NC(C)=O)C1CC1
product: C.COC(=O)/C(=C/N=C=O)C1CC1
barrier: 89 ± 1 kcal/mol
reaction energy: 20 ± 1 kcal/mol

reactant: FC(F)(F)c1ccc(/C=C/C2CC2)cc1
product: C=C(C)/C=C/c1ccc(C(F)(F)F)cc1
barrier: 71 ± 2 kcal/mol
reaction energy: -13 ± 1 kcal/mol

reactant: NC/C(=C\C=O)C1CC1
product: OC1C=C(C2CC2)CN1
barrier: 33 ± 1 kcal/mol
reaction energy: -7 ± 1 kcal/mol

reactant: NC/C(=C\C=O)C1CC1
product: C=CC/C(=C/C=O)CN
barrier: 61 ± 2 kcal/mol
reaction energy: -5 ± 1 kcal/mol

reactant: NC/C(=C\C=O)C1CC1
product: C=C(C=C=O)C1CC1.N
barrier: 70 ± 1 kcal/mol
reaction energy: 12 ± 1 kcal/mol

reactant: NC/C(=C\C=O)C1CC1
product: C=N.O=C/C=C\C1CC1
barrier: 77 ± 2 kcal/mol
reaction energy: 22 ± 1 kcal/mol

reactant: CC(C)(C)/C(=C/CN)C1CC1
product: CC/C=C(\C=C\N)C(C)(C)C
barrier: 54 ± 2 kcal/mol
reaction energy: -16 ± 1 kcal/mol

reactant: C=CC/C=C\C1CC1
product: C=C/C=C\CCC=C
barrier: 58 ± 2 kcal/mol
reaction energy: -10 ± 1 kcal/mol

reactant: C=CC/C=C\C1CC1
product: C(=C/C1CC1)/C1CC1
barrier: 65 ± 1 kcal/mol
reaction energy: 3 ± 1 kcal/mol